[1,5] shift of a group, calculated (gas phase, electronic energies; closed-shell steps only)

(barrier, reaction energy; kcal/mol)
C=C1SSC=C1OC | CO/C(C=S)=C1\CS1 | 39.7 ± 0.6 | 26.4 ± 0.6
C=C1SCC=C1F | C=C/C(F)=C1/CS1 | 54.1 ± 2.1 | 26.9 ± 0.5
COC1=CC(N)N=C1 | COC1=CN=CC1N | 55.6 ± 0.6 | 9.1 ± 0.6
CC(=C=O)/C(Cl)=C(\C)CF | C=C(C)/C(Cl)=C(/C)C(=O)F | 53.6 ± 0.7 | -19.3 ± 0.7
CC1C=NC(Br)=C1C(Cl)Cl | CC1C=C(C(Cl)Cl)C(Br)=N1 | 37.1 ± 0.7 | -3.8 ± 0.7
C=C(C)/C(F)=C1\CC1(C)O | CC1=C(F)/C(=C(\C)O)CC1 | 38.1 ± 2.1 | -39.7 ± 0.7